Calculated barriers for different R in [R]C=CC=O with hydrogen fluoride (addition) (gas phase, no zero-point energy; relative to separate molecules; closed-shell steps only; lowest routes found; from a machine-learned potential)

R = methylthio: CS/C=C/C=O.F → CSCC(F)C=O

barrier, reaction energy (kcal/mol)
H: 51.9 ± 0.3, -11.4 ± 0.3
difluoromethyl: 53.3 ± 0.6, -11.8 ± 0.6
dimethylphosphino: 53.8 ± 0.6, -7.7 ± 0.6
cyano: 54.2 ± 0.5, -8.9 ± 0.5
oxiranyl: 55.2 ± 0.6, -8.4 ± 0.6
cyclopropyl: 55.8 ± 0.6, -7.7 ± 0.6
2-hydroxyethyl: 56.7 ± 0.6, -7.0 ± 0.6
4-aminophenyl: 57.9 ± 0.8, -3.6 ± 0.8
methylthio: 59.7 ± 0.5, -3.5 ± 0.5
fluoro: 61.7 ± 0.4, -7.2 ± 0.4
acetoxy: 61.7 ± 0.6, -6.4 ± 0.6
hydroxy: 64.2 ± 0.4, -2.4 ± 0.4